Addition: 25 computed examples (gas phase, electronic energies; relative to separate molecules; closed-shell steps only)

reaction energy in kJ/mol
BC.N#CC1CS1 → CB/N=C\C1CS1: -181 ± 2
C/C(S)=C(/N)O.CC(CO)N=S → C=C(S)[C@@](N)(O)SN[C@H](C)CO: -125 ± 4
O=P(O)(O)O.OB(O)C1CS1 → OB(OP(O)(O)(O)O)C1CS1: 13 ± 3
C=P(C)(C)C.CC#CC1CS1 → C=C=C(C1CS1)P(C)(C)(C)C: 11 ± 3
CC(=O)CC1CS1.Cl → C[C@@](O)(Cl)C[C@@H]1CS1: -37 ± 2
C=NN(N)O.Cc1nc[nH]c1N → CC1(CNN(N)O)N=CNC1=N: -73 ± 4
C#CC1CS1.C=CC(=C)C → C=CC(=C)C/C=C/C1CS1: -161 ± 3
O=CO.c1coc(C2CS2)c1 → O=CO[C@@]1([C@@H]2CS2)CC=CO1: 2 ± 3
O=CO.OCCC1CS1 → OC(O)OCCC1CS1: -10 ± 3
CC(S)C=C=O.CC[C@@H]1O[C@H]1N → CC[C@@H]1O[C@H]1NC(=O)C[C@@H](C)S: -168 ± 4
NN.O=C(O)C1CS1 → NNC(O)(O)C1CS1: -20 ± 2
[SiH3]C1CS1.c1c[nH]cn1 → C1=NCN[C@@H]1[SiH2][C@H]1CS1: -4 ± 3
C=[N+](C)[O-].FC(F)C1CS1 → CN(O)C[C@@H]1S[C@@H]1C(F)F: -87 ± 3
CC#CC1CS1.Cl → C/C=C(/Cl)C1CS1: -114 ± 2
C/C(=C/O)NN.C/C=C/NCC → C=C(NN)[C@@H](O)[C@H](CC)NCC: -72 ± 4
C/C=C/N(C)P.C=C=NCF → C=CC(C/C=N\CF)N(C)P: -88 ± 3
C=CCC1CS1.CO → CO[C@@H](C)C[C@@H]1CS1: -84 ± 2
C=C/C=C/OC.ClC1CS1 → C/C=C\[C@@H](OC)[C@@H]1S[C@H]1Cl: -82 ± 3
C1CS1.C=[N+]=[N-] → C=NNC1CS1: -74 ± 2
C1=CCC=C1.OCCC1CS1 → OCC[C@@]1([C@H]2C=CCC2)CS1: -89 ± 3
C=C/C=C\OC.N#CCC1CS1 → C/C=C\[C@@H](OC)[C@]1(CC#N)CS1: -92 ± 4
F.c1ccc(CC2CS2)cc1 → F[C@@H]1C=CC=C(C[C@@H]2CS2)C1: 83 ± 3
[SiH3]C1CS1.c1ccncc1 → [SiH3][C@@]1([C@@H]2C=CCC=N2)CS1: 28 ± 3
F.Fc1ccc(C2CS2)cc1 → FC1=C[C@@H](F)[C@H]([C@H]2CS2)C=C1: 94 ± 3
O=C(O)CC1CS1.Oc1ccccc1 → O=C(O)C[C@@H]1S[C@@H]1[C@H]1C=CCC=C1O: 36 ± 4